Calculated barriers for different R in [R]CN=C=O with phosphine (addition) (gas phase, no zero-point energy; relative to separate molecules; closed-shell steps only; lowest routes found; machine-learned potential, ±0.6 kcal/mol)

R = oxiranyl: O=C=NCC1CO1.P → O=CN(P)CC1CO1

barrier, kcal/mol
C[Si](C)(C)CN=C=O.P → C[Si](C)(C)CN(P)C=O: 54
N#CCN=C=O.P → N#CCN(P)C=O: 54
O=C=NCO.P → O=CN(P)CO: 54
O=C=NCc1ccc(Cl)cc1.P → O=CN(P)Cc1ccc(Cl)cc1: 54
CP(C)CN=C=O.P → CP(C)CN(P)C=O: 54
C=C(C)CN=C=O.P → C=C(C)CN(P)C=O: 55
O=C=NCC1CCC1.P → O=CN(P)CC1CCC1: 55
O=C=NCCF.P → O=CN(P)CCF: 55
CCCN=C=O.P → CCCN(P)C=O: 55
O=C=NCF.P → O=CN(P)CF: 55
CC(C)(C)CN=C=O.P → CC(C)(C)CN(P)C=O: 56
O=C=NCC1CO1.P → O=CN(P)CC1CO1: 56
C=CCCN=C=O.P → C=CCCN(P)C=O: 56
O=C=NCCC(=O)O.P → O=CN(P)CCC(=O)O: 56
CC(=O)NCN=C=O.P → CC(=O)NCN(P)C=O: 57